Calculated reactions, lowest barriers found (gas phase, electronic energies; products apart; from a machine-learned potential, ±3 kJ/mol)

**C=C=C(Cl)OC(C)(C)CC**
1. C=C(C)CC.C=CC(=O)Cl; reaction energy -78 kJ/mol, activation energy 135 kJ/mol
2. C=CC(=O)Cl.CC=C(C)C; reaction energy -83 kJ/mol, activation energy 137 kJ/mol
3. C=C(C)CC.C=C=C(O)Cl; reaction energy 75 kJ/mol, activation energy 230 kJ/mol
4. C=C(C)C.C=C(C)C(=O)Cl; reaction energy -95 kJ/mol, activation energy 376 kJ/mol
5. C=CC1(Cl)CCC(C)(C)O1; reaction energy -173 kJ/mol, activation energy 395 kJ/mol
**CCC#COC(C)(O)S**
1. CC(=O)S.CCC=C=O; reaction energy -110 kJ/mol, activation energy 75 kJ/mol
2. CC(O)=S.CCC=C=O; reaction energy -102 kJ/mol, activation energy 81 kJ/mol
3. CC(=O)S.CCC#CO; reaction energy 14 kJ/mol, activation energy 142 kJ/mol
4. CC(O)=S.CCC#CO; reaction energy 21 kJ/mol, activation energy 146 kJ/mol
5. CCC#COC(C)=O.S; reaction energy -2 kJ/mol, activation energy 179 kJ/mol